Lowest calculated barriers found (gas phase, electronic energies; products apart; closed-shell steps only; from a machine-learned potential, ±3 kJ/mol)

{"reactant": "CO/C(CO)=N/CCN", "reactions_kj_mol": [{"product": "C=N.C=NC(CO)OC", "barrier": 288, "reaction_energy": 154}, {"product": "C=C/N=C(\\CO)OC.N", "barrier": 301, "reaction_energy": 67, "type": "loss of ammonia"}, {"product": "C=O.NCCN[C]CO", "barrier": 370, "reaction_energy": 235, "type": "loss of formaldehyde"}, {"product": "C=C(/N=C\\CN)OC.O", "barrier": 381, "reaction_energy": 97, "type": "loss of water"}, {"product": "C=O.CO/C=N/CCN", "barrier": 424, "reaction_energy": 104, "type": "loss of formaldehyde"}]}

* * *

{"reactant": "CO/C(C)=N/COC(F)(F)F", "reactions_kj_mol": [{"product": "C=NC(C)(OC)OC(F)(F)F", "barrier": 162, "reaction_energy": 44, "type": "[1,3] shift of a group"}, {"product": "CC(=O)N(C)COC(F)(F)F", "barrier": 226, "reaction_energy": -74, "type": "[1,3] shift of a group"}, {"product": "COC(C)/N=C/OC(F)(F)F", "barrier": 325, "reaction_energy": 31, "type": "[1,3] hydrogen shift"}, {"product": "C=C=NCOC(F)(F)F.CO", "barrier": 339, "reaction_energy": 169, "type": "loss of methanol"}]}

* * *

{"reactant": "CO/C(CC(C)=O)=N/CS(C)(=O)=O", "reactions_kj_mol": [{"product": "COC1=NC=S(C)(=O)OC(C)(O)C1", "barrier": 213, "reaction_energy": 200}, {"product": "C=S(=O)(O)C/N=C(\\CC(C)=O)OC", "barrier": 276, "reaction_energy": 208, "type": "[1,3] hydrogen shift"}, {"product": "CO/C(CC(C)=O)=N/C=S(C)(=O)O", "barrier": 279, "reaction_energy": 196, "type": "[1,3] hydrogen shift"}, {"product": "C=C(O)C/C(=N\\CS(C)(=O)=O)OC", "barrier": 315, "reaction_energy": 49, "type": "[1,3] hydrogen shift"}]}